Calculated reactions (gas phase, no zero-point energy; closed-shell steps only; from a machine-learned potential)

CC(C)[N:1]1C[C:2]1(C)[OH:3] → CC(C)[NH:1]C[C:2](C)=[O:3] (rearrangement): broken N1–C2, O3–H4; formed N1–H4; activation energy 38.5 ± 0.6 kcal/mol

CC(C)N1[CH2:1][C:2]1(C)O → CC(C)/[N+]([CH2-:1])=[C:2](/C)O (ring opening): broken C1–C2; activation energy 44.3 ± 0.6 kcal/mol

CC(C)N1[CH2:1][C:2]1(C)[OH:3] → CC(C)N([CH3:1])[C:2](C)=[O:3] (rearrangement): broken C1–C2, O3–H4; formed C1–H4; activation energy 48.4 ± 0.6 kcal/mol

CC(C)N1C[C:1]1([CH3:2])[OH:3] → CC(C)N1C[C:1]1=[O:3].[CH4:2] (loss of methane): broken C1–C2, O3–H4; formed C2–H4; activation energy 92.1 ± 0.6 kcal/mol

N[C:1]12CC[N:2]1[CH2:3][O:4]2 → N[C:1](CC[N:2]=[CH2:3])=[O:4] (rearrangement): broken C1–N2, C3–O4; activation energy 17.1 ± 0.5 kcal/mol

N[C:1]12CC[N:2]1[CH2:3][O:4]2 → N[C:1]1=[N:2]CC1.[CH2:3]=[O:4] (retro-[2+2] cycloaddition): broken C1–O4, N2–C3; activation energy 29.0 ± 0.5 kcal/mol

CC(=[CH2:1])[CH2:2][O:3][CH:4](C)O → CC([CH3:1])=[CH2:2].C[C:4](O)=[O:3] (loss of acetic acid): broken C2–O3, C4–H5; formed C1–H5; activation energy 46.5 ± 0.3 kcal/mol

C=C(C)C[O:1][CH:2](C)[OH:3] → C=C(C)C[OH:1].C[CH:2]=[O:3] (loss of acetaldehyde): broken O1–C2, O3–H4; formed O1–H4; activation energy 46.8 ± 0.3 kcal/mol

C=C(C)C[O:1][CH:2](O)[CH3:3] → C=C(C)C[OH:1].O[CH:2]=[CH2:3] (fragmentation): broken O1–C2, C3–H4; formed O1–H4; activation energy 72.0 ± 0.3 kcal/mol

CC(OC[C:2](C)=[CH2:1])[OH:3] → C[C@@H]1OC[C@H:2](C)[CH2:1][O:3]1 (rearrangement): broken O3–H4; formed C1–O3, C2–H4; activation energy 73.6 ± 0.3 kcal/mol

C=C(C)CO[CH:1]([CH3:2])[OH:3] → C=C(C)CO[CH:1]=[O:3].[CH4:2] (loss of methane): broken C1–C2, O3–H4; formed C2–H4; activation energy 83.9 ± 0.3 kcal/mol

C[C:2](COC(O)[CH3:3])=[CH2:1] → C[C:2]1([CH3:1])COC(O)[CH2:3]1 (rearrangement): broken C3–H4; formed C1–H4, C2–C3; activation energy 92.7 ± 0.4 kcal/mol

C=C(C)/C(O[CH3:2])=[CH:1]/CO → C=C(C)[C-]([O+]=[CH2:2])[CH2:1]CO ([1,4] hydrogen shift): broken C2–H3; formed C1–H3; activation energy 59.3 ± 0.4 kcal/mol

C=C(C)/C(OC)=[CH:1]/[CH2:2][OH:3] → C=C(C)C(OC)=[CH2:1].[CH2:2]=[O:3] (loss of formaldehyde): broken C1–C2, O3–H4; formed C1–H4; activation energy 75.1 ± 2.0 kcal/mol

C[C@:1](Cl)(/C=[N:2]\F)[C@H:3](CN)[NH2:4] → C/[C:1](Cl)=C\[NH:2]F.NC[CH:3]=[NH:4] (fragmentation): broken C1–C3, N4–H5; formed N2–H5; activation energy 47.4 ± 0.7 kcal/mol

NC[C@H](N)[C@@:2](/C=N\F)([CH3:1])[Cl:3] → NCC(N)[C:2](/C=N\F)=[CH2:1].[ClH:3] (loss of hydrogen chloride): broken C1–H4, C2–Cl3; formed Cl3–H4; activation energy 51.9 ± 0.7 kcal/mol

C[C@:1](Cl)(/C=[N:2]\F)[C@H:3](CN)[NH2:4] → C/[C:1](Cl)=C/[NH:2]F.NC[CH:3]=[NH:4] (fragmentation): broken C1–C3, N4–H5; formed N2–H5; activation energy 54.6 ± 0.7 kcal/mol

C[C@:1]([C@@H](N)CN)([Cl:2])/[CH:3]=N\F → C[C:1](C(N)CN)=[C:3]=NF.[ClH:2] (loss of hydrogen chloride): broken C1–Cl2, C3–H4; formed Cl2–H4; activation energy 61.7 ± 0.7 kcal/mol

C[C@:1](Cl)(/[CH:2]=[N:3]\[F:4])[C@@H:5](N)CN → C/[C:1](Cl)=[C:5](/N)CN.[CH:2]#[N:3].[FH:4] (fragmentation): broken C1–C2, N3–F4, C5–H6; formed F4–H6; activation energy 66.5 ± 0.7 kcal/mol

C[C@](Cl)(/C=N\F)[C@@H:1]([NH2:2])[CH2:3]N → CC(Cl)(/C=N\F)/[CH:1]=[CH:3]\N.[NH3:2] (loss of ammonia): broken C1–N2, C3–H4; formed N2–H4; activation energy 73.2 ± 0.7 kcal/mol

CC(N)[NH:1]C(S)(CF)[SH:2] → C[C@H](N)[NH2+:1][C@@](S)(CF)[S-:2] ([1,3] hydrogen shift): broken S2–H3; formed N1–H3; activation energy 27.9 ± 0.6 kcal/mol

CC(N)N[C:1](CF)([SH:2])[SH:3] → CC(N)N[C:1](CF)=[S:2].[SH2:3] (loss of hydrogen sulfide): broken C1–S3, S2–H4; formed S3–H4; activation energy 27.9 ± 0.6 kcal/mol

C[CH:1]([NH2:2])[NH:3]C(S)(S)CF → C[CH:1]=[NH:2].FCC(S)(S)[NH2:3] (fragmentation): broken C1–N3, N2–H4; formed N3–H4; activation energy 60.6 ± 0.6 kcal/mol

N[CH:2]([CH3:1])[NH:3]C(S)(S)CF → FCC(S)(S)[NH2:3].N[CH:2]=[CH2:1] (fragmentation): broken C1–H4, C2–N3; formed N3–H4; activation energy 64.0 ± 0.6 kcal/mol

C[CH:1](N)[NH:2][C:3](S)(CF)[SH:4] → C[C@H:1](N)[C@:3](S)(CF)[NH:2][SH:4] (rearrangement): broken C1–N2, C3–S4; formed C1–C3, N2–S4; activation energy 80.9 ± 2.1 kcal/mol

Br[C@@H]1C(=[NH:1])[O:2][N:3]2[Si@@H]1[S:4]2 → BrC1C(=[O:2])[NH:1][S:4]2=[N:3][SiH]12 ([2,3] sigmatropic shift): broken O2–N3; formed N1–S4; activation energy 11.4 ± 0.6 kcal/mol

C=[C:1]=CCC(F)[NH2:2] → C=[C:1]1[CH-]CC(F)[NH2+:2]1 (ring closure (ring of 5)): formed C1–N2; activation energy 40.9 ± 0.5 kcal/mol

C=C=CC[CH:1]([NH2:2])[F:3] → C=C=CC[CH:1]=[NH:2].[FH:3] (loss of hydrogen fluoride): broken C1–F3, N2–H4; formed F3–H4; activation energy 46.4 ± 0.5 kcal/mol

C=C=C[CH2:1][CH:2](N)[F:3] → C=C=C/[CH:1]=[CH:2]\N.[FH:3] (loss of hydrogen fluoride): broken C1–H4, C2–F3; formed F3–H4; activation energy 46.8 ± 0.5 kcal/mol

C=C=C[CH2:1][CH:2](N)[F:3] → C=C=C/[CH:1]=[CH:2]/N.[FH:3] (loss of hydrogen fluoride): broken C1–H4, C2–F3; formed F3–H4; activation energy 47.7 ± 0.5 kcal/mol

C=[C:1]=C[CH2:2][CH:3](F)[NH2:4] → C=[CH:1]C=[CH2:2].F[CH:3]=[NH:4] (loss of butadiene): broken C2–C3, N4–H5; formed C1–H5; activation energy 55.4 ± 0.5 kcal/mol

C=C=C[CH2:1][CH:2](F)[NH2:3] → C=C=C[CH3:1].F[CH:2]=[NH:3] (fragmentation): broken C1–C2, N3–H4; formed C1–H4; activation energy 107.2 ± 0.5 kcal/mol

Cl/C(=C/[S:2][SH:3])[CH3:1] → ClC(C=[S:2])=[CH2:1].[SH2:3] (loss of hydrogen sulfide): broken C1–H4, S2–S3; formed S3–H4; activation energy 51.2 ± 0.4 kcal/mol

C/[C:1](Cl)=C\S[SH:2] → C[CH:1](Cl)C=S=[S:2] ([1,4] hydrogen shift): broken S2–H3; formed C1–H3; activation energy 58.8 ± 0.5 kcal/mol

SS/C=[C:2](\[CH3:1])[Cl:3] → SSC=[C:2]=[CH2:1].[ClH:3] (loss of hydrogen chloride): broken C1–H4, C2–Cl3; formed Cl3–H4; activation energy 72.4 ± 0.4 kcal/mol

FC(F)(F)/[CH:1]=[CH:2]\[PH2:3] → FC(F)(F)[CH:1]1[CH2:2][PH:3]1 (rearrangement): broken P3–H4; formed C1–P3, C2–H4; activation energy 49.4 ± 2.1 kcal/mol

F[C:2](F)(/C=C\[PH2:1])[F:3] → F[C:2](F)=CC=[PH:1].[FH:3] (loss of hydrogen fluoride): broken P1–H4, C2–F3; formed F3–H4; activation energy 59.2 ± 0.5 kcal/mol

F[C:2](F)(/C=C\[PH2:1])[F:3] → F[C:2](F)=CC=[PH2:1][F:3] ([1,4] shift of a group): broken C2–F3; formed P1–F3; activation energy 65.6 ± 0.6 kcal/mol

FC(F)(F)/[CH:1]=C\[PH2:2] → FC(F)(F)[CH2:1]C=[PH:2] ([1,3] hydrogen shift): broken P2–H3; formed C1–H3; activation energy 70.2 ± 0.5 kcal/mol

F[C:2](F)(/C=[CH:1]\P)[F:3] → F[C:2](F)=C[CH:1](P)[F:3] ([1,3] shift of a group): broken C2–F3; formed C1–F3; activation energy 76.8 ± 0.5 kcal/mol

F[C:2](F)(/[CH:1]=C\P)[F:3] → F[C:2](F)=[C:1]=CP.[FH:3] (loss of hydrogen fluoride): broken C1–H4, C2–F3; formed F3–H4; activation energy 84.6 ± 0.5 kcal/mol

CC[C@]([C@@H]1C[C@H]1C)([NH2:1])[CH:2]=[O:3] → CC[C@]1([C@@H]2C[C@H]2C)[NH:1][C@@H:2]1[OH:3] (rearrangement): broken N1–H4; formed N1–C2, O3–H4; activation energy 59.4 ± 0.7 kcal/mol

C[C@@H]1C[C@H]1[C@:2](N)([CH2:1]C)[CH:3]=O → C[C@@H]1C[C@H]1/[C:2](N)=[CH:1]/C.O=[CH2:3] (loss of formaldehyde): broken C1–H4, C2–C3; formed C3–H4; activation energy 70.7 ± 0.7 kcal/mol

CN([SiH2]F)[CH:2]([CH2:1]C)[S:3]C → CN([SiH2]F)/[CH:2]=[CH:1]\C.C[SH:3] (loss of methanethiol): broken C1–H4, C2–S3; formed S3–H4; activation energy 61.0 ± 0.7 kcal/mol

CCC(S[CH3:1])N(C)[SiH2:2]F → CC[C@@H]1S[CH2:1][Si@@H:2](F)N1C.[H:3][H:4] (loss of hydrogen): broken C1–H3, Si2–H4; formed C1–Si2, H3–H4; activation energy 73.8 ± 0.6 kcal/mol

CC[CH:1]([S:2][CH3:3])[N:4](C)[SiH2]F → CC[CH:1]=[S:2].C[N:4]([SiH2]F)[CH3:3] (fragmentation): broken C1–N4, S2–C3; formed C3–N4; activation energy 77.3 ± 0.7 kcal/mol

CC[CH:1]([S:2][CH3:3])[N:4](C)[SiH2]F → CC[CH:1]([S:2][N:4](C)[SiH2]F)[CH3:3] (rearrangement): broken C1–N4, S2–C3; formed C1–C3, S2–N4; activation energy 95.9 ± 0.6 kcal/mol

CC[CH:1](SC)[N:2](C)[SiH2:3]F → CC[C@H:1](SC)[Si@@H:3](F)[NH:2]C (rearrangement): broken C1–N2, Si3–H4; formed C1–Si3, N2–H4; activation energy 110.3 ± 2.1 kcal/mol